Addition, calculated (electronic energies, gas phase; relative to separate molecules; closed-shell steps only; ±0.8 kcal/mol)

barrier in kcal/mol
C=C1ONC1=C=S.OC/N=C/[SiH3] | C=C1ON/C1=C(/S)OC/N=C/[SiH3] | 18
F[C@@]1(Cl)S[C@H]1S.N=C=NCC=N | N=CCNC(=N)S[C@@H]1S[C@@]1(F)Cl | 25
C#CC(P)OC.C=C(C)C(=O)Br | C#CC(OC)PC/C(C)=C(\O)Br | 44
C/N=C/N(C)N.FCC([SiH3])Cl | CN(N)CN(C)[SiH2]C(Cl)CF | 33
ClC(Cl)=C1NN1.O=C(O)C1=CC1 | OC(O)(C1=CC1)C(Cl)(Cl)C1=NN1 | 26
COC(=O)OP1OO1.N/C=C\C=N/O | CO[C@@](O)(OP1OO1)[C@H](C=N)/C=N\O | 24
C/C(S)=C1\CP1.CNC(N)[SiH3] | CN([C@@H](N)[SiH3])[C@](C)(S)[C@@H]1CP1 | 43
C=C1ONC1=C=S.OC/N=C/[SiH3] | OC/N=C/[SiH2]CC1=C(C=S)NO1 | 22
CC(=C=O)PO.Nc1ncsc(=O)n1 | CC(PO)C(=O)Nc1ncsc(=O)n1 | 39
C=C(C)C#CS.C=C(O)N(C)O | C=C(O)N(C)OCC(C)=C=CS | 56